Calculated reactions (gas phase, no zero-point energy; relative to separate molecules; machine-learned potential, ±0.8 kcal/mol)

{"reactant": "C1=NOCC1.N/C(F)=C(/N)S", "reactions_kcal_mol": [{"product": "NC(=S)[C@@](N)(F)[C@@H]1CCON1", "barrier": 12.8, "type": "addition"}, {"product": "N=C(F)[C@@](N)(S)[C@@H]1CCON1", "barrier": 24.6, "type": "addition"}]}

* * *

{"reactant": "CC1=[O+][BH2-]1.CN[Si](C)(C)S", "reactions_kcal_mol": [{"product": "CN[Si](C)(C)SC1(C)[BH2-][OH+]1", "barrier": 24.4, "type": "addition"}]}